[1,3] hydrogen shift: 6 computed examples (gas phase, no zero-point energy; closed-shell steps only; machine-learned potential)

(barrier, reaction energy; kJ/mol)
CC1(Cl)ONC=C=C1O → CC1(Cl)ONC=CC1=O: 95 ± 3, -210 ± 3
CC(=O)/[N+](C)=C\C(C)(C)C → C=C(O)/[N+](C)=C\C(C)(C)C: 318 ± 3, 43 ± 3
CC(=O)C[SiH3] → C/C(O)=C/[SiH3]: 255 ± 2, 35 ± 1
N#CCC(=O)CCl → N#C/C=C(\O)CCl: 282 ± 2, 9 ± 2
CC(=O)CC(C)C → C=C(O)CC(C)C: 286 ± 1, 47 ± 1
O=CCC(=O)COS(=O)(=O)O → O=C(/C=C\O)COS(=O)(=O)O: 249 ± 3, -24 ± 3